Calculated barriers (gas phase, no zero-point energy; relative to separate molecules)

# CN.N#CCN=C=O

| product | barrier (kJ/mol) | kind |
|---|---|---|
| CN/C(O)=N\CC#N | 126 ± 2 | addition |
| CNC(=N)CN=C=O | 188 ± 2 | addition |
| N#CC/N=C(/O)CN | 304 ± 2 | addition |
| N#CCNC(=O)CN | 345 ± 2 | addition |

# C=P(C)(C)C.CCN=C=O

| product | barrier (kJ/mol) | kind |
|---|---|---|
| CC/N=C1\CP(C)(C)(C)O1 | -1 ± 3 | [2+2] cycloaddition |
| C=P(C)(C)CN(C=O)CC | 309 ± 9 | addition |

# C=P(C)(C)C.O=C=NCCF

| product | barrier (kJ/mol) | kind |
|---|---|---|
| C=CN=C=O.CP(C)(C)(C)F | 86 ± 3 |  |